Isomers by computed energy, kJ/mol (gas phase, no zero-point energy; best shapes found; from a machine-learned potential)

| isomer | energy |
|---|---|
| CC1N=C(ON)CS1 | 0 |
| C=CSCC(=N)ON | 75 ± 2 |
| C/C=N\C(=C/S)ON | 124 ± 2 |
| C/C=N/C(C=S)ON | 128 ± 2 |
| C/C=N\C(C=S)ON | 140 ± 2 |
| CC1=[NH+][C-](ON)CS1 | 203 ± 2 |

| isomer | energy |
|---|---|
| CN(C)C(=O)COC(F)(F)F | 0 |
| CN(C)CC(=O)OC(F)(F)F | 21 ± 3 |
| CN(C)C1(F)COC(F)(F)O1 | 23 ± 3 |
| C/N=C(\COC(F)(F)F)OC | 74 ± 3 |
| CN(C)/C(O)=C/OC(F)(F)F | 87 ± 3 |
| C[NH+](C)/C([O-])=C/OC(F)(F)F | 156 ± 3 |

| isomer | energy |
|---|---|
| O=S1(=O)CCC=C1C1CCC1 | 0 |
| O=S1(=O)CCC[C@@]12[C@@H]1CC[C@@H]12 | 45 ± 3 |
| C/C=C\C1(C2CCC2)OS1=O | 108 ± 3 |
| O=S1(O)=CCC=C1C1CCC1 | 186 ± 3 |

| isomer | energy |
|---|---|
| C/N=C/C(=S)CSN | 0 |
| CN/C=C1/CSNS1 | 16 ± 2 |
| CN=C=C(S)CSN | 57 ± 2 |
| C/N=C/C1(S)CSN1 | 57 ± 2 |
| C/N=C/C([S-])C[S+]=N | 184 ± 9 |